O/C=C/CF with 6 partners: lowest calculated barriers found (gas phase, no zero-point energy; reactants and products apart; ±3 kJ/mol)

barrier and reaction energy in kJ/mol
pyrrole → O[C@H]1[C@H](CF)[C@H]2C=C[C@@H]1N2   139   -12
methanethiol → C=CC=O.CS.F   149   11
vinyl alcohol → C[C@H](O)[C@H](C=O)CF   93   -126
furan → O=C[C@H](CF)[C@H]1CC=CO1   143   -58
hydrogen cyanide → N=CC(C=O)CF   103   -61
aniline → Nc1ccccc1.O=CCCF   114   -31